Isomers, calculated energies in kcal/mol (gas phase, no zero-point energy; best shapes found; ±0.7 kcal/mol)

C=C(CSC)/N=C1\SC1C < C=C(CSC)/N=C\C(C)=S < C=C(CSC)N=C=C(C)S < CC#C/N=C(\CS)CSC
0.0, 0.6, 6.5, 11.5